Computed reactions, easiest found (gas phase, electronic energies; products apart; closed-shell steps only)

product, reaction energy, barrier (kcal/mol)

Reactions of CCN[C@H]1CC(C)(C)S[C@H]1O
CCNC(C=O)CC(C)(C)S	+14 ± 1	55 ± 1
C=C(C)C[C@H](NCC)[C@H](O)S	+24 ± 1	69 ± 1
CCNC(CC(C)C)C(O)=S	+3 ± 1	75 ± 2
CCNCCC(C)(C)SC=O	+8 ± 1	91 ± 1
C.C=N[C@H]1CC(C)(C)S[C@H]1O	+18 ± 1	91 ± 2  (loss of methane)
C=C(C)S[C@@H](O)[C@H](C)NCC	+23 ± 1	95 ± 2

Reactions of CS[C@]1(C)O[C@@H](N)C=C1Cl
CSC(C)(O)/C(Cl)=C\C=N	+11 ± 1	47 ± 1
C=C(Cl)C(C)(OC=N)SC	+14 ± 1	80 ± 2

Reactions of C=C(N)C(N=O)C(=C)Cl
C=C(Cl)C1C(=[NH2+])CN1[O-]	+28 ± 1	29 ± 1  (ring closure (ring of 4))
C=C([NH-])C([NH+]=O)C(=C)Cl	+30 ± 2	55 ± 2  ([1,4] hydrogen shift)
C=C(N)/C(=N\O)C(=C)Cl	-17 ± 1	64 ± 1  ([1,3] hydrogen shift)
C#CCl.C/C(N)=C\N=O	+34 ± 1	68 ± 1
N=C1CC[C@H](Cl)[C@@H]1N=O	-19 ± 1	74 ± 2
N=C1CC[C@H](Cl)[C@H]1N=O	-21 ± 1	75 ± 2

Reactions of F[C@]1(Cl)C=N[C@@H]2N[C@@]21Cl
FC1(Cl)C=N[CH-][NH+]=C1Cl	-6 ± 1	42 ± 2  (ring opening)
N=C(Cl)/C=N\C=C(/F)Cl	-3 ± 1	44 ± 1
FC1N=CNC(Cl)=C1Cl	-29 ± 1	57 ± 1
FC1(Cl)C=NCN=C1Cl	-19 ± 1	64 ± 1
FC1(Cl)CN=CN=C1Cl	-21 ± 1	66 ± 1
FC1(Cl)NC=NC=C1Cl	-33 ± 1	76 ± 2
Cl.F[C@]1(Cl)C=N[C@@H]2N=C21	+49 ± 1	79 ± 1  (loss of hydrogen chloride)

Reactions of C#CC(C)(C)/N=N/C
C=NN1C(=C)C1(C)C	+5 ± 1	51 ± 1
C#CC(C)(C)NN=C	+1 ± 1	66 ± 1  ([1,3] hydrogen shift)
C#CC(C)(C)/N=[NH+]/[CH2-]	+20 ± 1	66 ± 1  ([1,2] hydrogen shift)

Reactions of C=CC1=NN(C)C(C)(CO)C1
C=CC1=CC(C)(CO)[NH+](C)[N-]1	+35 ± 1	61 ± 1  (hydrogen shift)
C=C[C@]12C[C@](C)(CO1)N(C)N2	+13 ± 1	63 ± 1
C=Cc1cc(C)n(C)n1.CO	+2 ± 1	81 ± 2  (loss of methanol)
C=CC1=NN(C)C(C)C1.C=O	+23 ± 1	103 ± 1  (loss of formaldehyde)

Reactions of C/C=C(/C)C1=CNO1
C/C=C(/C)C(=O)C=N	-56 ± 1	18 ± 1  (ring opening)
C/C=C(/C)C1[C]NO1	+34 ± 1	62 ± 1  ([1,2] hydrogen shift)
C/C=C(/C)C1[C]ON1	+43 ± 1	65 ± 1  ([1,2] shift of a group)

Reactions of CCC(NC)C1OCNCO1
CCC1C(OCNC[O-])[NH+]1C	+71 ± 1	76 ± 1
CC.CNC=C1OCNCO1	+17 ± 1	118 ± 1  (loss of ethane)